Isomers, calculated energies in kcal/mol (electronic energies, gas phase; best shapes found; ±0.6 kcal/mol)

CC(=N)CC=C=S < CC(=N)CC#CS < C=C(N)CC#CS < CC1(N)CC1=C=S
0, 13, 16, 19

---

CCC(C)(/C=C/N)C(C)=O < C=C(O)C(C)(CC)CC=N < C=C(O)C(C)(/C=C/N)CC < CC[C@]1(C)[C@H](C=N)[C@]1(C)O < C=C(O)C(C)(/[C-]=C/[NH3+])CC
0, 11, 12, 14, 80

---

O=C(CCCl)OCO < OCO/C(O)=C/CCl < OCO/C(O)=C\CCl
0, 26, 30

---

CC(=O)C(C)(F)N(C)C < C=C(O)C(C)(F)N(C)C < C/C(=C(/O)CF)N(C)C
0, 8, 16